Lowest calculated barriers found (gas phase, no zero-point energy; relative to separate molecules; from a machine-learned potential, ±2 kcal/mol)

Start: CS/N=C\N=O.ClC1=CSCC1
- CS/N=C\N(O)C1SCC=C1Cl: ΔE -28.5 kcal/mol, Ea = 20.2 kcal/mol  (addition)